Calculated reactions, lowest barriers found (gas phase, no zero-point energy; products apart; closed-shell steps only)

# CC[C@@]1(F)C[C@@H]1SC
  C/C=C1/CC1SC.F   energy change 21.9 ± 0.6 kcal/mol, activation energy 70.4 ± 0.6 kcal/mol
  C/C=C1\CC1SC.F   energy change 22.1 ± 0.6 kcal/mol, activation energy 71.8 ± 0.6 kcal/mol
  C=C(SC)C(F)CC   energy change -6.1 ± 0.6 kcal/mol, activation energy 73.4 ± 0.6 kcal/mol
  CC[C@@](C)(F)[C@@H]1CS1   energy change -15.2 ± 0.6 kcal/mol, activation energy 98.2 ± 2.1 kcal/mol
  CC[C@@H]1C[C@@]1(F)SC   energy change 0.3 ± 0.6 kcal/mol, activation energy 102.5 ± 0.6 kcal/mol


# OC1=C(C(F)F)CCC1
  F.O=C1CCC/C1=C\F   energy change 9.1 ± 0.6 kcal/mol, activation energy 31.9 ± 0.6 kcal/mol
  O=C1CCCC1C(F)F   energy change -9.4 ± 0.6 kcal/mol, activation energy 65.1 ± 0.6 kcal/mol
  O=C1CCCC1=C(F)F.[H][H]   energy change 31.1 ± 0.6 kcal/mol, activation energy 67.6 ± 0.6 kcal/mol
  F.OC1=CCC/C1=C\F   energy change 18.9 ± 0.6 kcal/mol, activation energy 68.7 ± 0.6 kcal/mol
  CCCC(=C=O)C(F)F   energy change 13.8 ± 0.6 kcal/mol, activation energy 85.5 ± 0.6 kcal/mol


# CCC(C)(C)C1(Cl)CCC1
  C=C.C=C(Cl)C(C)(C)CC   energy change 21.6 ± 0.7 kcal/mol, activation energy 65.0 ± 2.1 kcal/mol
  CC=C(C)C.ClC1CCC1   energy change 21.9 ± 0.7 kcal/mol, activation energy 105.2 ± 0.7 kcal/mol